Computed activation energies (gas phase, no zero-point energy; relative to the pair in contact; closed-shell steps only)

[CH2:1]1[S:2][CH:3]1[Br:4].[O-][N+]([O-])=[CH2:5]>>O=[N+]([O-])[CH2:5][CH2:1][CH:3]=[S:2].[Br-:4]
broken C1–S2, C3–Br4; formed C1–C5
barrier 10 ± 1 kcal/mol

C=[N+]([O-])[O-:5].[CH2:1]1[S:2][CH:3]1[Br:4]>>C=[N+]([O-])[O:5][CH2:1][CH:3]=[S:2].[Br-:4]
broken C1–S2, C3–Br4; formed C1–O5
barrier 11 ± 1 kcal/mol

Br[CH:2]1C[S:1]1.[O-][N+]([O-])=[CH2:3]>>O=[N+]([O-])[CH2:3][CH:2](Br)C[S-:1]
broken S1–C2; formed C2–C3
barrier 18 ± 1 kcal/mol

Br[CH:2]1C[S:1]1.C=[N+]([O-])[O-:3]>>C=[N+]([O-])[O:3][CH:2](Br)C[S-:1]
broken S1–C2; formed C2–O3
barrier 19 ± 1 kcal/mol

C1S[CH:1]1[Br:2].[O-][N+]([O-])=[CH2:3]>>O=[N+]([O-])[CH2:3][CH:1]1CS1.[Br-:2]
broken C1–Br2; formed C1–C3
barrier 23 ± 1 kcal/mol

---

CN(C)/C=C/[CH2:1][CH3:2].[O-][N+]([O-])=[CH2:3]>>CN(C)/C=C/[CH2:1][CH2:3][N+](=O)[O-].[CH3-:2]
broken C1–C2; formed C1–C3
barrier 93 ± 2 kcal/mol

CN(C)/C=[CH:1]/[CH2:2]C.[O-][N+]([O-])=[CH2:3]>>CN(C)C=[CH-:1].C[CH2:2][CH2:3][N+](=O)[O-]
broken C1–C2; formed C2–C3
barrier 103 ± 1 kcal/mol